Easiest reactions found, calculated (gas phase, electronic energies; reactants and products apart; closed-shell steps only)

Reactant: CCC(=S)C1=C(C)CN1
Product: C=C(C)C(=N)C(=S)CC
Reaction energy: -53 ± 3 kJ/mol
Barrier: 132 ± 3 kJ/mol

Reactant: C=CC(=C)[SiH2]C(=C)C(=O)C=O
Product: C=C1[SiH2]C2=CCC(OC2)C1=O
Reaction energy: 4 ± 3 kJ/mol
Barrier: 142 ± 3 kJ/mol

Reactant: C=CC(=C)[SiH2]C(=C)C(=O)C=O
Product: C=C1[SiH2]C2=CCC1(C=O)OC2
Reaction energy: 188 ± 3 kJ/mol
Barrier: 218 ± 3 kJ/mol

Reactant: C=CC(=C)[SiH2]C(=C)C(=O)C=O
Product: C=CC1=[SiH]C(=C)C(=O)C(O)C1
Reaction energy: 1 ± 3 kJ/mol
Barrier: 237 ± 3 kJ/mol

Reactant: C=CC(=C)[SiH2]C(=C)C(=O)C=O
Product: C=C[C@@]12CC[C@]1(C(=O)C=O)[SiH2]2
Reaction energy: 77 ± 3 kJ/mol
Barrier: 252 ± 9 kJ/mol

Reactant: C=CC(=C)[SiH2]C(=C)C(=O)C=O
Product: C=C1CC[C@@H]2O[Si@H]1C(=C)C2=O
Reaction energy: -203 ± 3 kJ/mol
Barrier: 253 ± 3 kJ/mol

Reactant: C/C(S)=N/C#N.O=CC1C=C1S
Product: C[C@@]1(S)N=C=N[C@H]2[C@H](C=O)[C@]21S
Reaction energy: -40 ± 4 kJ/mol
Barrier: 133 ± 4 kJ/mol

Reactant: C/C(S)=N/C#N.O=CC1C=C1S
Product: C[C@@]1(S)N=C=N[C@H]([C@H]2C=C2S)O1
Reaction energy: 108 ± 4 kJ/mol
Barrier: 149 ± 4 kJ/mol

Reactant: O=C1NNC1O
Product: NNC(=O)C=O
Reaction energy: -65 ± 2 kJ/mol
Barrier: 178 ± 2 kJ/mol

Reactant: O=C1NNC1O
Product: N=C=O.N=CO
Reaction energy: -136 ± 2 kJ/mol
Barrier: 186 ± 2 kJ/mol

Reactant: O=C1NNC1O
Product: N=[NH+]/C(O)=C/[O-]
Reaction energy: 37 ± 2 kJ/mol
Barrier: 204 ± 2 kJ/mol

Reactant: O=C1NNC1O
Product: N=[NH+]/C([O-])=C\O
Reaction energy: 105 ± 9 kJ/mol
Barrier: 216 ± 9 kJ/mol

Reactant: O=C1NNC1O
Product: O.O=C1C=NN1
Reaction energy: 96 ± 2 kJ/mol
Barrier: 279 ± 2 kJ/mol

Reactant: O=C1NNC1O
Product: OC1=NNC1O
Reaction energy: 48 ± 2 kJ/mol
Barrier: 284 ± 2 kJ/mol

Reactant: C=CCC(=C)O
Product: C=C=O.C=CC
Reaction energy: 66 ± 1 kJ/mol
Barrier: 185 ± 1 kJ/mol

Reactant: C=CCC(=C)O
Product: C=CCC(C)=O
Reaction energy: -46 ± 1 kJ/mol
Barrier: 242 ± 1 kJ/mol

Reactant: C=CCC(=C)O
Product: O[C@@]12CC[C@@H]1C2
Reaction energy: 67 ± 1 kJ/mol
Barrier: 261 ± 1 kJ/mol

Reactant: C=CCC(=C)O
Product: O=C1CCCC1
Reaction energy: -117 ± 1 kJ/mol
Barrier: 273 ± 8 kJ/mol

Reactant: C=CCC(=C)O
Product: C#CO.C=CC
Reaction energy: 207 ± 1 kJ/mol
Barrier: 340 ± 1 kJ/mol

Reactant: C=CCC(=C)O
Product: C#CCC=C.O
Reaction energy: 127 ± 1 kJ/mol
Barrier: 353 ± 1 kJ/mol

Reactant: OB(O)/C=C(\O)Cc1ccco1
Product: O=C(CB(O)O)Cc1ccco1
Reaction energy: -11 ± 4 kJ/mol
Barrier: 244 ± 4 kJ/mol

Reactant: OB(O)/C=C(\O)Cc1ccco1
Product: C=C=CC(=O)C/C(O)=C/B(O)O
Reaction energy: 106 ± 4 kJ/mol
Barrier: 384 ± 4 kJ/mol

Reactant: OB(O)/C=C(\O)Cc1ccco1
Product: Cc1ccco1.O=C=CB(O)O
Reaction energy: 63 ± 4 kJ/mol
Barrier: 386 ± 4 kJ/mol